Easiest reactions found, calculated (gas phase, no zero-point energy; reactants and products apart; closed-shell steps only; from a machine-learned potential)

Reactions of C/C=N\CC(C)CCl
- C=CCCl.C=NCC: activation energy 61.4 ± 0.6 kcal/mol, ΔE +29.3 ± 0.6 kcal/mol
- C/C=C\Cl.C=NCC: activation energy 62.0 ± 0.6 kcal/mol, ΔE +27.0 ± 0.6 kcal/mol
- C=C(C)CCl.CC=N: activation energy 65.3 ± 0.6 kcal/mol, ΔE +17.6 ± 0.6 kcal/mol
- C[C]NCC(C)CCl: activation energy 81.1 ± 0.6 kcal/mol, ΔE +32.0 ± 0.6 kcal/mol  ([1,2] hydrogen shift)
- C[C@@H]1CN[C@H](C)[C@@H]1Cl: activation energy 96.2 ± 0.6 kcal/mol, ΔE -12.2 ± 0.6 kcal/mol

* * *

Reactions of CC1=N[C]CO1.NC(=O)C1CS1
- CC1=N[C@@]2(CO1)C[C@@H](C(N)=O)S2: activation energy 20.9 ± 0.9 kcal/mol, ΔE -79.2 ± 0.8 kcal/mol

* * *

Reactions of CNC1(C=S)CN1
- C=[NH+]/C(=C\[S-])NC: activation energy 28.7 ± 2.1 kcal/mol, ΔE -1.7 ± 0.5 kcal/mol  (ring opening)
- CNC(=C=S)CN: activation energy 42.4 ± 2.1 kcal/mol, ΔE -4.5 ± 0.5 kcal/mol
- C=N.S/C=C1\CN1: activation energy 61.1 ± 0.5 kcal/mol, ΔE +33.9 ± 0.5 kcal/mol